Isomers, calculated energies in kcal/mol (gas phase, no zero-point energy; best shapes found)

| isomer | energy |
|---|---|
| C=C(C)C(=N)COC(=O)C=N | 0 |
| C=C(C)/C(C)=N\OC(=O)C=N | 29 ± 1 |
| C=C(C)C(=C)NOC(=O)C=N | 36 ± 1 |

| isomer | energy |
|---|---|
| CC(=N)C(P)PC#N | 0 |
| CC1=C(N=N)PC1P | 40 ± 1 |
| C[C@@]12NN=C1P[C@H]2P | 68 ± 1 |

| isomer | energy |
|---|---|
| S=C1CC2NCNP1S2 | 0 |
| S=C/C=C\NCNP=S | 0 |
| S=C1C=CNCNP1S | 7 ± 1 |
| SC1=CC=NCNP1S | 11 ± 1 |
| [S-]P1NC[NH+]=CC=C1S | 13 ± 1 |
| C=NP(S)C(=S)/C=C\N | 17 ± 1 |
| S=C=CCNCNP=S | 20 ± 1 |
| S=C1C=CNC[NH2+]P1[S-] | 22 ± 1 |
| C=NP(S)C(=S)CC=N | 27 ± 1 |

| isomer | energy |
|---|---|
| COC1C=CC(N)=CC1 | 0 |
| CO[C@H]1C=C[C@@H](N)C=C1 | 6 ± 1 |
| COC1=C[C@@H]2[C@H](N)[C@@H]2C1 | 12 ± 1 |
| C=CC(/C=C\C=N)OC | 23 ± 1 |

| isomer | energy |
|---|---|
| N#CC1(O)COCSC1 | 0 |
| N#CC1(CO)CSCO1 | 2 ± 1 |
| N#C/C(=C/O)CSCO | 5 ± 1 |
| N#C/C(=C\SCO)CO | 10 ± 1 |
| N=C1OCC12CSCO2 | 14 ± 1 |
| N=C=C(CO)CSC=O | 19 ± 1 |

| isomer | energy |
|---|---|
| CCO[C@@](F)(C#N)[C@H](C)P | 0 |
| CCO[C@@]1(F)C(=N)P[C@H]1C | 8 ± 1 |
| CCO[C@@]1(F)[C]NP[C@H]1C | 24 ± 1 |

| isomer | energy |
|---|---|
| CC/C(Cl)=C/N=C/N | 0 |
| CC/C(Cl)=C\N=C/N | 2 ± 1 |
| CCC(Cl)(C=N)C=N | 7 ± 1 |
| [C-]#[N+][C@H](N)[C@@H](Cl)CC | 11 ± 1 |
| CC[C@@]1(Cl)C=N[C@@H]1N | 15 ± 1 |

| isomer | energy |
|---|---|
| CC(=N)C(C)CC(=O)O | 0 |
| CC(CC=O)C(=N)CO | 28 ± 1 |
| CC1=NO[C@@H](O)C[C@H]1C | 46 ± 1 |
| C=C1NO[C@@H](O)C[C@H]1C | 59 ± 1 |
| C/C(=[NH+]/[O-])C(C)CC=O | 60 ± 1 |
| C=C(NO)C(C)CC=O | 65 ± 1 |

| isomer | energy |
|---|---|
| C=C=C=NC=C=S | 0 |
| CC#CN=C=C=S | 10 ± 2 |
| CC1=C=NC#CS1 | 46 ± 2 |
| CC1=C=NC1=C=S | 76 ± 2 |

| isomer | energy |
|---|---|
| O[C@@H]1C[C@@H]2C=CC[C@H]1C2 | 0 |
| C1=C[C@@H]2CCO[C@H](C1)C2 | 3 ± 1 |
| C1=C[C@@H]2CCO[C@@H]2CC1 | 3 ± 1 |
| OCCC1C=CCC=C1 | 13 ± 1 |
| OCCC1=C[C@@H]2C[C@@H]2C1 | 22 ± 1 |